Calculated reaction path (gas phase, electronic energies; ±0.5 kcal/mol)

C=CNC(N)NC → CC=N.CNC=N

Reactant (Å):
C -0.90 -1.64 -0.87
C -1.63 -0.64 -0.35
N -1.22 0.53 0.27
C 0.07 1.24 0.06
N 0.63 1.12 -1.26
N 1.06 0.95 1.07
C 1.64 -0.39 1.03
H -1.42 -2.48 -1.30
H 0.18 -1.68 -0.84
H -2.71 -0.73 -0.39
H -1.99 1.17 0.42
H -0.19 2.29 0.21
H 0.69 0.16 -1.55
H 0.01 1.57 -1.92
H 0.64 1.10 1.97
H 2.15 -0.54 0.08
H 2.39 -0.46 1.82
H 0.91 -1.19 1.17

Transition state (Å), 28 kcal/mol above it:
C -0.88 -1.49 -0.86
C -1.81 -0.64 -0.26
N -1.52 0.15 0.76
C 0.36 1.38 -0.07
N 0.42 0.85 -1.29
N 1.21 1.04 0.90
C 1.94 -0.22 0.87
H -1.22 -2.14 -1.65
H -0.05 -1.87 -0.26
H -2.77 -0.54 -0.76
H -2.32 0.74 0.97
H -0.21 2.28 0.10
H 0.07 -0.24 -1.30
H -0.20 1.34 -1.92
H 0.92 1.34 1.81
H 2.27 -0.41 -0.14
H 2.80 -0.14 1.52
H 1.30 -1.04 1.20

Product (Å), at -8 kcal/mol:
C -0.83 -1.99 -0.58
C -1.62 -0.95 0.14
N -1.44 -0.72 1.38
C 0.35 1.84 -0.49
N 0.39 1.17 -1.58
N 1.12 1.53 0.58
C 1.91 0.31 0.59
H -1.50 -2.68 -1.09
H -0.20 -2.53 0.11
H -2.35 -0.40 -0.46
H -2.07 0.02 1.69
H -0.27 2.72 -0.33
H -0.21 -1.50 -1.34
H -0.21 1.61 -2.27
H 0.83 1.90 1.47
H 2.53 0.28 -0.30
H 2.56 0.33 1.47
H 1.29 -0.58 0.63

Changing bonds at start, saddle and product (Å; atoms numbered as listed): N3-C4 1.49, 2.40, 3.64; N5-H13 1.01, 1.14, 2.75; C1-H13 2.49, 1.64, 1.09


C=C=C=C(C)C(C)=O → C=C(C#CC)C(C)=O ([1,5] hydrogen shift)

Reactant (Å):
C 1.58 -2.43 -1.40
C 1.00 -1.31 -1.01
C 0.44 -0.24 -0.63
C -0.14 0.87 -0.19
C -0.05 2.18 -0.91
C -0.94 0.84 1.07
C -1.10 -0.46 1.80
O -1.44 1.87 1.48
H 2.18 -2.47 -2.30
H 1.47 -3.34 -0.83
H -1.04 2.56 -1.13
H 0.52 2.08 -1.83
H 0.43 2.92 -0.26
H -0.13 -0.93 1.98
H -1.67 -1.16 1.19
H -1.61 -0.29 2.74

Transition state (Å), 64 kcal/mol above it:
C 1.01 -1.12 -2.08
C 1.22 -1.27 -0.71
C 0.94 -0.63 0.33
C 0.17 0.53 0.29
C 0.35 1.30 -0.88
C -1.07 0.67 1.12
C -1.18 -0.21 2.33
O -1.93 1.47 0.80
H 1.81 -0.65 -2.64
H 0.47 -1.88 -2.63
H -0.38 2.07 -1.07
H 0.31 0.17 -1.78
H 1.36 1.53 -1.19
H -0.36 -0.02 3.01
H -1.10 -1.26 2.02
H -2.13 -0.03 2.82

Product (Å), at -7 kcal/mol:
C 1.56 -2.03 -1.62
C 0.94 -0.85 -1.02
C 0.44 0.13 -0.53
C -0.17 1.27 0.07
C 0.11 2.53 -0.31
C -1.17 1.06 1.18
C -1.48 -0.36 1.56
O -1.69 2.00 1.73
H 2.64 -1.94 -1.62
H 1.29 -2.93 -1.07
H -0.38 3.35 0.19
H 1.23 -2.16 -2.65
H 0.82 2.73 -1.09
H -0.58 -0.87 1.89
H -1.85 -0.91 0.69
H -2.23 -0.37 2.35

Changing bonds at start, saddle and product (Å; atoms numbered as listed): C5-H12 1.09, 1.45, 5.36; C1-H12 4.65, 1.50, 1.09


CC#CC1=C(C)[C@@H]2O[C@@H]2[C@@H]1C → CC#CC(=C/C)/C(C)=C\C=O

Reactant (Å):
C 2.46 2.03 -2.28
C 1.64 1.22 -1.39
C 0.95 0.54 -0.66
C 0.14 -0.22 0.23
C -0.18 -1.52 0.09
C 0.25 -2.45 -0.99
C -1.13 -1.90 1.17
O -2.38 -1.16 1.10
C -1.35 -0.71 1.99
C -0.50 0.42 1.45
C -1.30 1.67 1.12
H 2.01 2.11 -3.26
H 2.59 3.03 -1.88
H 3.45 1.59 -2.39
H 0.92 -1.95 -1.69
H 0.76 -3.32 -0.57
H -0.62 -2.82 -1.54
H -1.23 -2.92 1.52
H -1.61 -0.76 3.04
H 0.27 0.67 2.18
H -2.12 1.42 0.45
H -0.67 2.41 0.64
H -1.72 2.11 2.02

Transition state (Å), 39 kcal/mol above it:
C 3.31 1.75 -1.53
C 2.18 1.09 -0.90
C 1.22 0.54 -0.39
C 0.08 -0.05 0.18
C -0.38 -1.35 -0.09
C 0.08 -2.21 -1.22
C -1.20 -1.74 0.95
O -2.67 -0.60 2.25
C -1.38 -0.70 2.00
C -0.77 0.61 1.19
C -1.94 1.35 0.57
H 3.11 1.92 -2.59
H 3.50 2.71 -1.06
H 4.21 1.14 -1.45
H 0.49 -1.61 -2.03
H 0.86 -2.89 -0.89
H -0.74 -2.81 -1.61
H -1.74 -2.67 1.00
H -0.70 -0.85 2.86
H -0.20 1.27 1.84
H -2.49 0.70 -0.11
H -1.59 2.22 0.02
H -2.63 1.65 1.36

Product (Å), at -4 kcal/mol:
C 4.11 0.30 -0.16
C 2.65 0.34 -0.11
C 1.45 0.39 -0.07
C 0.01 0.40 -0.02
C -0.65 -0.90 -0.32
C -0.33 -1.50 -1.66
C -1.49 -1.50 0.54
O -2.63 -1.50 2.60
C -1.78 -1.01 1.89
C -0.65 1.55 0.22
C -2.13 1.74 0.26
H 4.47 0.41 -1.18
H 4.53 1.10 0.44
H 4.48 -0.65 0.23
H -0.61 -0.81 -2.46
H 0.75 -1.66 -1.74
H -0.84 -2.44 -1.80
H -1.99 -2.42 0.26
H -1.15 -0.17 2.25
H -0.04 2.43 0.39
H -2.66 0.86 -0.10
H -2.41 2.60 -0.35
H -2.47 1.95 1.27

Bond lengths, start to saddle to product (Å; atoms in order): C7-O8 1.45, 2.27, 2.36; C9-C10 1.52, 1.66, 3.26